Retro-[2+2] cycloaddition, calculated (gas phase, electronic energies; products apart; closed-shell steps only)

reaction energy, barrier in kcal/mol
CN(C)C1COO1 → C=O.CN(C)C=O: -69 ± 1, 24 ± 2
C[C@]1(CN)C[C@H](O)O1 → C=CO.CC(=O)CN: +11 ± 1, 57 ± 1
C=CB1CCC1OC → C=BC=C.C=COC: +38 ± 1, 61 ± 2
C[C@](O)(N=N)[C@@H]1CO[C@H]1O → C=O.CC(O)(/C=C/O)N=N: +17 ± 1, 64 ± 1
CC1(Cl)C=CO1 → C#C.CC(=O)Cl: +6 ± 1, 69 ± 1
BN1CC(C)C1(C)C → BN=C.CC=C(C)C: +27 ± 1, 72 ± 1